Calculated reactions, lowest barriers found (gas phase, electronic energies; products apart; machine-learned potential)

CN=C=C1CC(C=O)C1

| product | reaction energy (kcal/mol) | barrier (kcal/mol) |
|---|---|---|
| C=C1CC=CO/C1=N\C | -26.9 ± 0.6 | 36.7 ± 0.6 |
| CN=C=C1CC(=CO)C1 | +9.4 ± 0.6 | 73.3 ± 0.7 |

CC#CC#C[C@@H]1[C@H]2CSN[C@@H]12

| product | reaction energy (kcal/mol) | barrier (kcal/mol) |
|---|---|---|
| C=CC(C#CC#CC)/C=[NH+]/[S-] | +13.4 ± 0.8 | 38.8 ± 0.8 |
| CC#CC#C[C@H]1[C@H](N)[C@@H]1C=S | +3.1 ± 0.8 | 70.4 ± 2.1 |
| CC#CC#CCC1C=NSC1 | -16.9 ± 0.8 | 74.1 ± 2.1 |
| CC#CC#CC1C=NSCC1 | -14.6 ± 0.8 | 84.7 ± 0.8 |

C/N=C(\C)OC(C)(F)/C=C\Cl

| product | reaction energy (kcal/mol) | barrier (kcal/mol) |
|---|---|---|
| CC(=O)N(C)C(Cl)/C=C(/C)F | -16.7 ± 0.8 | 33.7 ± 0.8 |
| CN1C=C[C@@](C)(F)O[C@]1(C)Cl | -15.8 ± 0.8 | 36.8 ± 0.8 |
| CC(=O)N(C)C(Cl)/C=C(\C)F | -17.0 ± 0.8 | 42.2 ± 0.8 |
| CC(F)=C=CCl.CNC(C)=O | +19.3 ± 0.8 | 46.7 ± 0.8 |
| C=C1O[C@@](C)(F)[C@H](CCl)N1C | -11.6 ± 0.8 | 59.0 ± 0.8 |
| C/N=C(\C)OC(C)=C=CCl.F | +32.2 ± 0.8 | 65.9 ± 0.8 |